Calculated reactions, lowest barriers found (gas phase, electronic energies; products apart; closed-shell steps only)

Reactions of FCCC#CCl
- C=CC#CCl.F: ΔE 0.48 ± 0.02 eV, barrier 2.70 ± 0.02 eV  (loss of hydrogen fluoride)
- C=C=C(Cl)CF: ΔE -0.18 ± 0.02 eV, barrier 3.42 ± 0.02 eV  ([1,3] shift of a group)
- FC(Cl)=C1CC1: ΔE -0.01 ± 0.02 eV, barrier 3.46 ± 0.02 eV
- FC1C/C1=C\Cl: ΔE 0.08 ± 0.02 eV, barrier 3.51 ± 0.09 eV
- C#CCl.C=CF: ΔE 1.20 ± 0.02 eV, barrier 5.06 ± 0.02 eV

Reactions of CC#CN
- C=C[C]N: ΔE 0.72 ± 0.01 eV, barrier 3.08 ± 0.01 eV  ([1,2] hydrogen shift)
- CC=C=N: ΔE -0.46 ± 0.01 eV, barrier 3.24 ± 0.01 eV
- C=C=CN: ΔE 0.02 ± 0.01 eV, barrier 3.90 ± 0.01 eV  ([1,3] hydrogen shift)
- C=C=C=N.[H][H]: ΔE 1.73 ± 0.01 eV, barrier 3.93 ± 0.01 eV  (loss of hydrogen)

Reactions of CC(=O)CC#CCB(O)O
- Cc1ccc(CB(O)O)o1: ΔE -1.30 ± 0.03 eV, barrier 2.32 ± 0.03 eV
- CC1C=C=C(CB(O)O)O1: ΔE 1.23 ± 0.03 eV, barrier 2.50 ± 0.03 eV
- C/C(O)=C\C#CCB(O)O: ΔE 0.16 ± 0.03 eV, barrier 2.71 ± 0.03 eV  ([1,3] hydrogen shift)
- C=C=O.CC#CCB(O)O: ΔE 1.11 ± 0.03 eV, barrier 3.93 ± 0.03 eV  (loss of ketene)

Reactions of [SiH3]C#CCOc1ccccc1
- C=C=C([SiH3])C1C=CC=CC1=O: ΔE 0.47 ± 0.03 eV, barrier 1.73 ± 0.03 eV  ([3,3] sigmatropic shift)
- [SiH3]C#CC1OC12C=CCC=C2: ΔE 1.38 ± 0.03 eV, barrier 3.88 ± 0.03 eV